Isomers, calculated energies in kJ/mol (gas phase, electronic energies; best shapes found; from a machine-learned potential, ±3 kJ/mol)

| isomer | energy |
|---|---|
| C=C=NC(C)(C)NC(=O)N=C | 0 |
| C=NC(=N)OC(=C)N=C(C)C | 52 |
| C=C=NC(C)(C)/N=C(\[O-])[NH+]=C | 111 |
| C=C=[NH+]C(C)(C)/N=C(\[O-])N=C | 219 |

| isomer | energy |
|---|---|
| C=NCONC#N | 0 |
| C1=NCNCON=1 | 43 |
| C=NCON1C=N1 | 180 |